Computed reactions and their energies (gas phase, electronic energies; reactants and products apart; closed-shell steps only; from a machine-learned potential, ±2 kJ/mol)

**CCNN(C)CC(C)O**

| product | reaction energy (kJ/mol) | kind |
|---|---|---|
| C=CCN(C)NCC.O | 83 | loss of water |
| CC=O.CCNN(C)C | 87 | loss of acetaldehyde |
| C.CCNN(C)CC=O | 64 | loss of methane |

**C1CN2COC1OC2**

| product | reaction energy (kJ/mol) | kind |
|---|---|---|
| CCC1OC=NCO1 | -31 |  |
| [CH-]1CC2OC[NH+]1CO2 | 285 | [1,2] hydrogen shift |

**CCC1(O)CC(CF)=CN1**

| product | reaction energy (kJ/mol) | kind |
|---|---|---|
| CCC(=O)C/C(=C\N)CF | -4 |  |
| CCC(=O)CC(C=N)CF | 8 |  |
| CCC1=NC=C(CF)C1.O | 41 | loss of water |
| C/C=C(\O)C/C(=C\N)CF | 59 |  |
| C=C(CF)CNC(=O)CC | -16 |  |

**CCC(S)C(C)(C)CSC**

| product | reaction energy (kJ/mol) | kind |
|---|---|---|
| C/C=C/C(C)(C)CSC.S | 78 | loss of hydrogen sulfide |

**C#CPC.N=C/C(Cl)=C/O**

| product | reaction energy (kJ/mol) | kind |
|---|---|---|
| CP=C=CC(N)/C(Cl)=C/O | -81 | addition |
| CP/C=C/C(Cl)(C=N)C=O | -136 | addition |
| CPC1=CNC=C(Cl)C1O | -218 | [4+2] cycloaddition |
| C=C(PC)C(Cl)(C=N)C=O | -134 | addition |

**CS[C@@H]1N[C@@]1(O)S**

| product | reaction energy (kJ/mol) | kind |
|---|---|---|
| CSC(N)C(O)=S | -105 |  |
| CS/C=[NH+]\[C-](O)S | 104 | ring opening |
| CSC1NC1=O.S | 63 | loss of hydrogen sulfide |
| CS/C=C(\O)NS | -42 |  |
| CS.OC1(S)C=N1 | 130 | loss of methanethiol |
| CSC1N=C1S.O | 73 | loss of water |

**ClC1=CC2=C(NC2)O1**

| product | reaction energy (kJ/mol) | kind |
|---|---|---|
| C=C1C=C(Cl)OC1=N | -183 | ring opening |
| ClC1=C[C@@]23CN2[C@@H]3O1 | 28 |  |
| ClC1C=C2CN=C2O1 | -13 | [1,5] hydrogen shift |

**CNOC1CNC1=O**

| product | reaction energy (kJ/mol) | kind |
|---|---|---|
| C=CONC.N=C=O | 24 | retro-[2+2] cycloaddition |
| C[NH2+]OC1=C([O-])NC1 | 246 | [1,3] hydrogen shift |
| CNOC1CN=C1O | 66 | [1,3] hydrogen shift |
| C=N.CNOC=C=O | 201 | retro-[2+2] cycloaddition |

**CC(N)NC#N.CC1=C(C)P1**

| product | reaction energy (kJ/mol) | kind |
|---|---|---|
| C[C@@H](N)N[C@]1(C)P[C@]1(C)C#N | -147 |  |
| CC1=C(C)P1/N=C/NC(C)N | -132 | addition |

**O[C@@H]1CC=C(F)[C@H]1Br**

| product | reaction energy (kJ/mol) | kind |
|---|---|---|
| Br.OC1C=CC(F)=C1 | 88 | loss of hydrogen bromide |
| O[C@H]1C=C(F)[C@H](Br)C1 | 0 | [1,3] shift of a group |
| Br.OC1=CC(F)=CC1 | 57 | loss of hydrogen bromide |
| FC1=CCC=C1Br.O | 49 | loss of water |
| FC1=CC=CC1Br.O | 58 | loss of water |
| F[C@@]12CC[C@@H](O1)[C@@H]2Br | 44 |  |
| O=CCC/C(F)=C\Br | 37 |  |
| C/C=C(/F)C(Br)C=O | 38 |  |
| O=CC/C=C(/F)CBr | 36 |  |

**NC(N)=C(F)Cl.O=CNCF**

| product | reaction energy (kJ/mol) | kind |
|---|---|---|
| N=C(N)[C@@](F)(Cl)[C@H](O)NCF | -61 | addition |
| N=C(N)C(F)Cl.O/C=N\CF | 6 |  |
| NC(N)=C(F)OC(Cl)NCF | 10 |  |
| N=C(N)C(F)(Cl)OCNCF | -43 | addition |

**N#CCC#CN.N/C=C(\S)C=O**

| product | reaction energy (kJ/mol) | kind |
|---|---|---|
| N#CCC([C]N)S/C(C=O)=C\N | -77 | addition |